Calculated relative energies of isomers, eV (gas phase, no zero-point energy; best shapes found; machine-learned potential, ±0.03 eV)

isomer,energy
N/N=C\C=O,0.00
N=N/C=C\O,0.35
N[NH+]=C=C[O-],1.73

isomer,energy
O=C1CNCC=C1F,0.00
OC1=C(F)CCN=C1,0.10
OC1=CNCC=C1F,0.39
C=C/C(F)=C(/O)C=N,0.64
OC1C=[NH+][CH-]C=C1F,0.92
C=N/C=C(/O)C(=C)F,0.96

isomer,energy
CC(C)=C(Cl)CC=C=O,0.00
C=C(C)C(Cl)CC=C=O,0.02
C=C/C(O)=C(/Cl)C(=C)C,0.06
C=C(C)C1(Cl)CC=C1O,0.48

isomer,energy
NCC1=CCC(Cl)=C1CN,0.00
NCC1=CC=CC1(Cl)CN,0.07
NCC1=CC=C(Cl)C1CN,0.10
NCC1=CC(Cl)C=C1CN,0.14
NCC1=C(CN)C(Cl)C=C1,0.15
NCC1=CC[C@H](Cl)[C@]12CN2,0.50